Easiest reactions found, calculated (gas phase, no zero-point energy; reactants and products apart; closed-shell steps only)

From FC1(Cl)NCS1
- Cl.FC1=NCS1: activation energy 112 ± 2 kJ/mol, ΔE = 35 ± 2 kJ/mol
- C=[NH+]C(F)([S-])Cl: activation energy 150 ± 2 kJ/mol, ΔE = 94 ± 2 kJ/mol
- F/C(Cl)=[NH+]/C[S-]: activation energy 181 ± 2 kJ/mol, ΔE = 140 ± 2 kJ/mol
- F/C(Cl)=[NH+]\C[S-]: activation energy 182 ± 2 kJ/mol, ΔE = 140 ± 2 kJ/mol
- ClC1=NCS1.F: activation energy 183 ± 2 kJ/mol, ΔE = 28 ± 2 kJ/mol


From CC(=O)CN(C)C[SiH3]
- CC1CN(C)C[SiH2]O1: activation energy 166 ± 2 kJ/mol, ΔE = -159 ± 2 kJ/mol
- CC(=[OH+])CN(C)C[SiH2-]: activation energy 288 ± 9 kJ/mol, ΔE = 255 ± 9 kJ/mol
- C[SiH2]N(C)CC(C)=O: activation energy 303 ± 2 kJ/mol, ΔE = -130 ± 2 kJ/mol
- C/C(O)=C/N(C)C[SiH3]: activation energy 319 ± 2 kJ/mol, ΔE = 21 ± 2 kJ/mol
- [CH2-][NH+](C[SiH3])CC(C)=O: activation energy 336 ± 2 kJ/mol, ΔE = 239 ± 2 kJ/mol


From NC(=O)OC1(S)CC1
- NC(=O)O.S=C1CC1: activation energy 120 ± 2 kJ/mol, ΔE = 92 ± 2 kJ/mol
- N=C(O)OC1(S)CC1: activation energy 226 ± 2 kJ/mol, ΔE = 88 ± 2 kJ/mol
- N=C=O.OC1(S)CC1: activation energy 231 ± 2 kJ/mol, ΔE = 93 ± 2 kJ/mol
- CCC(=S)OC(N)=O: activation energy 250 ± 2 kJ/mol, ΔE = -55 ± 2 kJ/mol
- NC(=O)S.O=C1CC1: activation energy 274 ± 2 kJ/mol, ΔE = 132 ± 2 kJ/mol


From C=C1C(N)CSCN1O
- C=C1C(N)CSN1CO: activation energy 250 ± 3 kJ/mol, ΔE = -86 ± 3 kJ/mol
- C=C1N=CSCC1N.O: activation energy 338 ± 3 kJ/mol, ΔE = -127 ± 3 kJ/mol
- C=[S+]CC(N)C(=C)N[O-]: activation energy 437 ± 9 kJ/mol, ΔE = 211 ± 9 kJ/mol


From C/C=C1/COC(=O)O1
- CC1CC1=O.O=C=O: activation energy 217 ± 1 kJ/mol, ΔE = 68 ± 1 kJ/mol
- C=C[C@@]12CO[C@]1(O)O2: activation energy 372 ± 2 kJ/mol, ΔE = 258 ± 1 kJ/mol
- C/C=C(/C=O)OC=O: activation energy 392 ± 1 kJ/mol, ΔE = 59 ± 1 kJ/mol
- C=CC(=O)COC=O: activation energy 392 ± 1 kJ/mol, ΔE = 60 ± 1 kJ/mol


From C#CC(O)CS.C=C(N)COP
- N/C(=C\OP)C/C=C/C(O)CS: activation energy 133 ± 4 kJ/mol, ΔE = -163 ± 4 kJ/mol
- NC(CC=C=C(O)CS)COP: activation energy 148 ± 4 kJ/mol, ΔE = -94 ± 4 kJ/mol
- N=C(C/C=C/C(O)CS)COP: activation energy 149 ± 4 kJ/mol, ΔE = -167 ± 4 kJ/mol
- C#C[C@@](O)(CS)C[C@H](N)COP: activation energy 369 ± 4 kJ/mol, ΔE = -82 ± 4 kJ/mol


From C[C@@H](P)[C@@]1(N)CCO1
- C=C(N)C(C)P.C=O: activation energy 157 ± 2 kJ/mol, ΔE = 67 ± 2 kJ/mol
- C=C.CC(P)C(N)=O: activation energy 227 ± 2 kJ/mol, ΔE = -29 ± 2 kJ/mol
- C[C@@H]1CCO[C@@]1(N)P: activation energy 316 ± 9 kJ/mol, ΔE = -53 ± 2 kJ/mol


From CC#CC(C)C=N
- C#N.CC=C=CC: activation energy 183 ± 2 kJ/mol, ΔE = 46 ± 2 kJ/mol
- C=C=C1[C@@H](C)[C@H]1N: activation energy 225 ± 2 kJ/mol, ΔE = 99 ± 2 kJ/mol
- C/C=C1/N=CC1C: activation energy 383 ± 3 kJ/mol, ΔE = -7 ± 2 kJ/mol
- C#N.CC#CCC: activation energy 410 ± 2 kJ/mol, ΔE = 37 ± 2 kJ/mol


From CB[Si@@H]1NSC[C@]1(C)[SiH3]
- CB[Si@H](N)[C@@](C)([SiH3])C=S: activation energy 285 ± 3 kJ/mol, ΔE = -10 ± 3 kJ/mol


From CO[C@@](C)(O)[C@@H](N)F
- CC(=O)C(N)F.CO: activation energy 203 ± 2 kJ/mol, ΔE = 68 ± 2 kJ/mol
- COC(C)(O)C=N.F: activation energy 204 ± 2 kJ/mol, ΔE = 76 ± 2 kJ/mol
- C=C(O)C(N)F.CO: activation energy 277 ± 2 kJ/mol, ΔE = 106 ± 2 kJ/mol
- C=C(OC)C(N)F.O: activation energy 316 ± 2 kJ/mol, ΔE = 91 ± 2 kJ/mol
- CO/C(C)=C(\N)F.O: activation energy 330 ± 2 kJ/mol, ΔE = 113 ± 2 kJ/mol


From C=C[C@@](C)(CC)[C@H](C)[SiH2]C
- C/C=C(\C)CC.C=C[SiH2]C: activation energy 228 ± 3 kJ/mol, ΔE = 77 ± 3 kJ/mol
- C=C([SiH2]C)C(C)(CC)CC: activation energy 438 ± 3 kJ/mol, ΔE = -9 ± 3 kJ/mol
- C=C=C(C)C(C)[SiH2]C.CC: activation energy 527 ± 3 kJ/mol, ΔE = 115 ± 3 kJ/mol


From C[C@@H]1N=C(F)[C@@H](C)N1
- C/C=N/C(C)C(=N)F: activation energy 251 ± 2 kJ/mol, ΔE = 26 ± 2 kJ/mol
- C[C@@H]1N=C[C@@](C)(F)N1: activation energy 271 ± 2 kJ/mol, ΔE = -9 ± 2 kJ/mol
- C/C=N/C(C)(F)C=N: activation energy 291 ± 2 kJ/mol, ΔE = 46 ± 2 kJ/mol
- C.Cc1nc(F)c[nH]1: activation energy 298 ± 2 kJ/mol, ΔE = -6 ± 2 kJ/mol
- C=C/N=C(/F)C(C)N: activation energy 304 ± 2 kJ/mol, ΔE = 67 ± 2 kJ/mol
- C.Cc1[nH]cnc1F: activation energy 338 ± 2 kJ/mol, ΔE = 0 ± 2 kJ/mol